Isomers, calculated energies in kcal/mol (gas phase, electronic energies; best shapes found)

CC(=O)C(Cl)CC#N < CC(=O)C(C)(Cl)C#N < N[C@@]12CC(=O)[C@]1(Cl)C2 < CC(=O)C1(Cl)CC1=N < C/C([O-])=C(\Cl)CC#[NH+]
0.0, 3.3 ± 0.6, 33.1 ± 0.6, 37.8 ± 0.6, 61.1 ± 2.1

---

BOCC(C)C(=O)O < BOC(=O)C(C)CO < BO[C@@]1(O)OC[C@@H]1C
0.0, 7.5 ± 0.6, 25.2 ± 0.6

---

CC(C)C1(S)CCCC1(C)C ≈ CC1(C)CCC(C)(C)C1(C)S < C=CC(C)(C)C(C)(S)C(C)C
0.0, 0.0, 20.7 ± 0.8

---

C=CC(=C)C(C)(C)O[SiH3] < C=C1[C@@H]([SiH3])CC[C@]1(C)O < C=C([SiH3])C(=C)C(C)(C)O
0.0, 5.5 ± 0.6, 20.1 ± 0.6

---

C[C@@H]1CCN(N)[C@H]1O < C[C@@H]1[C@@H](O)CCN1N < CCN(N)C(C)C=O < C=CC(O)CCNN
0.0, 5.4 ± 0.6, 14.4 ± 0.6, 23.6 ± 0.6

---

CC1=CCNC(OC(=O)F)C1 < C=C1CCNC(OC(=O)F)C1 < C=C1C[C@@H](O)NC[C@H]1C(=O)F < C=C1C[C@@H]2NC[C@H]1[C@@](O)(F)O2 < C=C(C)[C@H]1CN=CO[C@]1(O)F
0.0, 1.5 ± 0.8, 6.3 ± 0.8, 8.1 ± 0.8, 14.8 ± 0.8

---

NC#CC(=S)C=S < NC=C=C1SC1=S < NC#CC(S)=C=S < [NH2+]=C=CC1=C([S-])S1 < [NH2+]=C=C1C([S-])=C1S < N=C=C1C(S)=C1S
0.0, 6.3 ± 0.5, 8.4 ± 0.5, 21.7 ± 0.5, 29.2 ± 0.5, 35.7 ± 0.5

---

CP/C(C)=C(/C)F < CP/C(C)=C\CF < C=C(CCF)PC < CP[C@@]1(C)C[C@H]1F < C[PH2]1C2C(F)C21C
0.0, 5.5 ± 0.5, 6.3 ± 0.5, 12.6 ± 0.5, 65.8 ± 0.5

---

SC1=CNC(Cl)C1 < SC1(Cl)C=NCC1 < SC1(Cl)CC=NC1 < SC1(Cl)C=CNC1 < C=CN/C=C(\S)Cl < SC1(Cl)[CH-][NH+]=CC1
0.0, 2.0 ± 0.5, 2.2 ± 0.5, 6.8 ± 0.5, 18.4 ± 0.5, 33.9 ± 0.5

---

CC(C=O)CP(C)C ≈ CCC1CP(C)CO1 < CC1COCP(C)C1 < C=P1(C)CC(C)CO1 < C=C(C)CP(C)CO
0.0, 0.0, 1.2 ± 0.6, 2.2 ± 0.6, 11.4 ± 0.6